Calculated relative energies of isomers, kcal/mol (electronic energies, gas phase; best shapes found; ±0.5 kcal/mol)

isomer,energy
CN(C)C(=O)CBr,0.0
C/N=C(\CBr)OC,17.4
CN(C)/C(O)=C\Br,27.1
C[NH+](C)/C([O-])=C\Br,34.9
C[NH+](C)/C([O-])=C/Br,37.5

---

isomer,energy
C=C(Cl)C(=O)Cl,0.0
O=C=C(Cl)CCl,15.5
ClC1=C(Cl)OC1,35.4